Calculated reactions, lowest barriers found (gas phase, electronic energies; products apart; from a machine-learned potential)

product, barrier, reaction energy (kcal/mol)

Start: C=C1C(=S)CCN1N
CC1=C([S-])CC[N+]1=N	36.1 ± 0.6	-6.7 ± 0.6  ([1,4] hydrogen shift)
C=C1N=CCC1=S.N	57.2 ± 2.1	-10.2 ± 0.6  (loss of ammonia)
[S-]C1=C2C[NH2+]N2CC1	62.2 ± 0.6	57.4 ± 0.6  (ring closure (ring of 4))
C=C(N=N)C(=S)CC	71.8 ± 2.1	15.7 ± 0.6